Computed reactions, easiest found (gas phase, no zero-point energy; relative to separate molecules; products apart, ions in contact; closed-shell steps only)

reaction, barrier, reaction energy (eV)
CC1=C(Br)CP1 -> C=C(Br)C(C)=P | 1.25 ± 0.02 | 0.35 ± 0.02
CC1=C(Br)CP1 -> C[C@@H]1P2C[C@@]12Br | 2.30 ± 0.09 | 0.27 ± 0.02
CC1=C(Br)CP1 -> CC1=C2C[PH+]12.[Br-] | 2.47 ± 0.02 | 2.17 ± 0.02
CC1=C(Br)CP1 -> CC1=PCC1Br | 2.65 ± 0.02 | -0.06 ± 0.02
C/N=C(\Cl)NN.COC(=S)CBr -> C=N[C@@](Cl)(NN)[C@@](S)(CBr)OC | 2.17 ± 0.04 | 0.41 ± 0.04
CCN(C)/C(N)=C/NC -> CC[NH+](C)/C([NH-])=C/NC | 2.21 ± 0.03 | 1.63 ± 0.03
CCN(C)/C(N)=C/NC -> CCN(C)C(=N)/C=N/C.[H][H] | 3.04 ± 0.03 | 0.94 ± 0.03
CCN(C)/C(N)=C/NC -> CC/N=C(\N)C(C)NC | 3.44 ± 0.03 | -0.79 ± 0.03
CC#CCCOS(C)(=O)=O.CCO -> C/C=C(\CCOS(C)(=O)=O)OCC | 2.26 ± 0.04 | -1.32 ± 0.04